Easiest reactions found, calculated (gas phase, electronic energies; reactants and products apart)

Start: N#CC(F)(Cl)C(N)=O
  N#CC(F)(Cl)C(=N)O   barrier 50.1 ± 0.6 kcal/mol; reaction energy 12.2 ± 0.6 kcal/mol
  N=C=C(F)Cl.N=C=O   barrier 63.0 ± 0.6 kcal/mol; reaction energy 42.6 ± 0.6 kcal/mol
  NC(=O)C1(F)N=C1Cl   barrier 68.5 ± 2.1 kcal/mol; reaction energy 26.6 ± 0.6 kcal/mol
  N#C[C@]1(F)O[C@]1(N)Cl   barrier 70.1 ± 0.6 kcal/mol; reaction energy 29.2 ± 0.6 kcal/mol
  N#CC(F)Cl.N=C=O   barrier 79.5 ± 0.6 kcal/mol; reaction energy 12.4 ± 0.6 kcal/mol

* * *

Start: CC/N=C(/OCN)OC(N)=S
  CC/N=C(/OCN)OC(=N)S   barrier 42.4 ± 0.8 kcal/mol; reaction energy 13.0 ± 0.8 kcal/mol
  C/C=N/C(=O)OCN.NC=S   barrier 55.1 ± 0.8 kcal/mol; reaction energy 6.1 ± 0.8 kcal/mol

* * *

Start: CN(C)C(N)=O.ONC1O[SiH2]1
  CN(C)C(=O)C(NO)O[SiH2]N   barrier 22.6 ± 0.8 kcal/mol; reaction energy -59.3 ± 0.8 kcal/mol